Computed reactions and their energies (gas phase, electronic energies; products apart; ±0.6 kcal/mol)

Reactions of CNOC(=O)OC(N)[SiH3]
1. CNOC(=O)O.N=C[SiH3]; ΔE 17.5 kcal/mol
2. C=N.NC([SiH3])OC(=O)O; ΔE -19.3 kcal/mol
3. CNOC(=O)O.NC=[SiH2]; ΔE 34.5 kcal/mol